Calculated reactions, lowest barriers found (gas phase, no zero-point energy; relative to separate molecules; ±2 kJ/mol)

**C=CC/C=C/O.Cl**
* C=CCCC(O)Cl, barrier 106 kJ/mol   energy change -86 kJ/mol  (addition)
* CC(Cl)C/C=C/O, barrier 151 kJ/mol   energy change -88 kJ/mol  (addition)
* C=CCC(Cl)CO, barrier 175 kJ/mol   energy change -73 kJ/mol  (addition)
* O/C=C/CCCCl, barrier 179 kJ/mol   energy change -80 kJ/mol  (addition)